Lowest calculated barriers found (gas phase, electronic energies; relative to separate molecules; products in contact; machine-learned potential)

{
 "reactant": "CC1(Br)C=C1N.CCC1=C(Cl)NO1",
 "reactions_kj_mol": [
  {
   "product": "CCC1=C(Cl)N([C@@]2(N)C[C@]2(C)Br)O1",
   "barrier": 153,
   "reaction_energy": -166,
   "error": 4,
   "type": "addition"
  },
  {
   "product": "CC[C@@]1([C@H]2C(=N)[C@]2(C)Br)ON[C@H]1Cl",
   "barrier": 181,
   "reaction_energy": -142,
   "error": 4,
   "type": "addition"
  }
 ]
}

---

{
 "reactant": "CCC(=O)C#C/C(C)=C\\O",
 "reactions_kj_mol": [
  {
   "product": "CCC(=O)C=C=C(C)C=O",
   "barrier": 160,
   "reaction_energy": -32,
   "error": 2,
   "type": "[1,5] hydrogen shift"
  },
  {
   "product": "CCC(=O)C1=C=C(C)C1O",
   "barrier": 334,
   "reaction_energy": 287,
   "error": 9,
   "type": "ring closure (ring of 4)"
  },
  {
   "product": "CC1=C=CC(=O)CCC1O",
   "barrier": 496,
   "reaction_energy": 5,
   "error": 2
  }
 ]
}

---

{
 "reactant": "CP1#CC=CO1.NC/N=C1/SC1=O",
 "reactions_kj_mol": [
  {
   "product": "Cp1ccc[o+]1.N/C=N\\C([S-])=C=O",
   "barrier": 33,
   "reaction_energy": -158,
   "error": 9
  }
 ]
}